Computed reactions, easiest found (electronic energies, gas phase; relative to separate molecules; closed-shell steps only)

Reactions of C/C=C(\O)C#CC(C)C

| product | barrier (kcal/mol) | reaction energy (kcal/mol) |
|---|---|---|
| CCC(O)=C=C1CC1C | 77.7 ± 0.4 | 20.6 ± 0.4 |

---

Reactions of CS/C=C1/CS1.NC=C=C(N)F

| product | barrier (kcal/mol) | reaction energy (kcal/mol) |
|---|---|---|
| CS[C@@H](/C(=C\N)C(=N)F)[C@@H]1CS1 | 16.8 ± 0.9 | -59.6 ± 0.8 |
| CS/C=C(CS)\C(=C/N)C(=N)F | 17.5 ± 0.9 | -64.8 ± 0.8 |
| C/C(=C/N)C(N)(F)S/C=C1/CS1 | 61.4 ± 0.9 | -44.3 ± 0.8 |